Computed reactions, easiest found (gas phase, no zero-point energy; reactants and products apart; closed-shell steps only; from a machine-learned potential)

Start: N#C[C@@](N)(CF)[C@H]1CO1
1. N#CC(N)(CF)CC=O; barrier 61.1 ± 2.1 kcal/mol   ΔE = -23.5 ± 0.6 kcal/mol
2. CC(=O)C(N)(C#N)CF; barrier 64.4 ± 2.1 kcal/mol   ΔE = -26.9 ± 0.6 kcal/mol
3. N#COC/C=C(/N)CF; barrier 70.9 ± 0.7 kcal/mol   ΔE = -4.5 ± 0.6 kcal/mol

---

Start: CCNCC1=NC(N)C1
1. C=C(CNCC)/N=C/N; barrier 26.4 ± 0.6 kcal/mol   ΔE = -12.2 ± 0.6 kcal/mol
2. C=C(CNCC)/N=C\N; barrier 41.6 ± 0.6 kcal/mol   ΔE = -11.4 ± 0.6 kcal/mol
3. C=CN.CCNCC#N; barrier 53.5 ± 0.6 kcal/mol   ΔE = -0.4 ± 0.6 kcal/mol
4. CCNCC1=CC([NH3+])[N-]1; barrier 66.9 ± 0.6 kcal/mol   ΔE = 56.9 ± 0.7 kcal/mol
5. CCNCC(=N)CC=N; barrier 74.8 ± 0.6 kcal/mol   ΔE = -8.5 ± 0.6 kcal/mol

---

Start: CCNC1=NCC1
1. C=NC(=C)NCC; barrier 36.2 ± 0.5 kcal/mol   ΔE = 3.5 ± 0.5 kcal/mol
2. CC/N=C1\CCN1; barrier 59.2 ± 0.5 kcal/mol   ΔE = -0.1 ± 0.5 kcal/mol
3. C=C.NC1=NCC1; barrier 84.7 ± 0.5 kcal/mol   ΔE = 21.7 ± 0.5 kcal/mol
4. CCN=C=NCC; barrier 89.9 ± 0.5 kcal/mol   ΔE = -4.2 ± 0.5 kcal/mol

---

Start: BrC1=NC=NC1.C/C=C\C1=CN1
1. C/C=C\[C@@]1([C@H]2N=C(Br)CN2)C=N1; barrier 12.7 ± 0.8 kcal/mol   ΔE = -42.4 ± 0.9 kcal/mol
2. C/C=C\[C@@]1([C@H]2N=CC(Br)=N2)CN1; barrier 15.3 ± 0.9 kcal/mol   ΔE = -59.2 ± 0.9 kcal/mol

---

Start: CC1(O)CP1.CC12CN1C2=O
1. C=C(C)O.CC1=C([O-])[N+](=P)C1; barrier 20.6 ± 2.1 kcal/mol   ΔE = -13.0 ± 2.1 kcal/mol

---

Start: CCCC(N)C#N
1. CCCC=N.[C-]#[NH+]; barrier 52.5 ± 0.5 kcal/mol   ΔE = 39.7 ± 0.5 kcal/mol

---

Start: CP(C)CC(N)(C#N)[N+](=O)[O-]
1. CP(C)CC(=N)C#N.O=NO; barrier 27.7 ± 0.8 kcal/mol   ΔE = 9.6 ± 0.8 kcal/mol
2. CP(C)(=O)CC(N)(C#N)N=O; barrier 30.1 ± 0.8 kcal/mol   ΔE = -40.8 ± 0.8 kcal/mol
3. CP(C)CC(N)(C#N)ON=O; barrier 37.9 ± 0.8 kcal/mol   ΔE = -3.0 ± 0.8 kcal/mol
4. C=C(N)C#N.CP(C)ON=O; barrier 59.0 ± 0.8 kcal/mol   ΔE = 3.9 ± 0.8 kcal/mol
5. CP(C)CC(=N)[N+]([O-])(O)C#N; barrier 68.9 ± 0.8 kcal/mol   ΔE = 47.7 ± 0.8 kcal/mol

---

Start: N#CCCC(N)C#N
1. N#CC1CCC(=N)N1; barrier 69.6 ± 0.6 kcal/mol   ΔE = -4.6 ± 0.6 kcal/mol
2. C=CC#N.N=C=CN; barrier 70.7 ± 0.6 kcal/mol   ΔE = 55.5 ± 0.6 kcal/mol
3. N#CC(N)CC=C=N; barrier 95.0 ± 0.6 kcal/mol   ΔE = 26.1 ± 0.6 kcal/mol
4. N#C[C@@H]1C[C@@H](N)C1=N; barrier 97.4 ± 0.6 kcal/mol   ΔE = 21.3 ± 0.6 kcal/mol
5. CCC#N.N#CC=N; barrier 115.0 ± 0.6 kcal/mol   ΔE = 23.4 ± 0.6 kcal/mol